[1,3] hydrogen shift, calculated barrier and reaction energy (gas phase, no zero-point energy; closed-shell steps only; from a machine-learned potential)

barrier, reaction energy in eV
NCC(N)(CC=O)NN | NCC([NH3+])(CC=O)[N-]N | 2.22 ± 0.03 | 2.04 ± 0.03
OC1=CCOC(F)S1 | O=C1CCOC(F)S1 | 2.42 ± 0.03 | -0.71 ± 0.02
N=C=C1CCC1[SiH3] | [NH+]#C[C@@H]1CC[C@H]1[SiH2-] | 2.47 ± 0.02 | 2.04 ± 0.09
C/N=C(/C)C(C)(O)N(C)N | C=C(NC)C(C)(O)N(C)N | 2.67 ± 0.03 | -0.18 ± 0.03
N=C/C(Br)=N/C1CO1 | N=C=C(Br)NC1CO1 | 2.99 ± 0.03 | 0.84 ± 0.02
CC/N=C(/CC)CF | C/C=C(/CF)NCC | 3.02 ± 0.03 | 0.09 ± 0.02
C=NC=C=NC | C=N/C=C\N=C | 3.24 ± 0.02 | -0.29 ± 0.02
CC(N)=C=C(F)C(C)C | C=C([NH3+])/[C-]=C(/F)C(C)C | 3.34 ± 0.03 | 2.37 ± 0.03
C=C1SC(=O)OC=C1C | C=C1COC(=O)SC1=C | 3.58 ± 0.03 | 0.29 ± 0.03
O=C1[C@@H]2CO[C@@]1(CF)CO2 | OC1=C2COC1(CF)CO2 | 4.11 ± 0.03 | 3.06 ± 0.03